Ring closure (ring of 4): 6 computed examples (gas phase, no zero-point energy; closed-shell steps only; from a machine-learned potential)

(barrier, reaction energy; kcal/mol)
- O=N/N=C1/COCC1=O → O=C1COCC12N=NO2: 29.2 ± 0.7, -1.8 ± 0.6
- C=C1C=CC/C1=C/C → CC1CC2=C1CC=C2: 58.8 ± 0.3, +22.3 ± 0.3
- NC(O)C1C=C1 → O[C@@H]1[NH2+][C@@H]2[CH-][C@H]12: 44.1 ± 0.4, +41.4 ± 0.4
- C=C(O)C(C)=C(C)C → CC1=C(O)CC1(C)C: 42.1 ± 0.3, +3.1 ± 0.3
- C=C1CC(C)=CC1=C=O → CC1=CC2=C(CC2=O)C1: 37.9 ± 0.4, +11.8 ± 0.4
- C=C(B(C)N)C(=N)Cl → CB(N)C1=C(Cl)NC1: 45.1 ± 0.6, +17.7 ± 0.6